Easiest reactions found, calculated (gas phase, electronic energies; products apart; machine-learned potential)

CC[SiH](Cl)C(C)=N
→ CC/[Si](Cl)=C(/C)N: ΔE 23.0 ± 0.5 kcal/mol, barrier 53.2 ± 0.5 kcal/mol
→ C=C(N)[SiH](Cl)CC: ΔE 0.1 ± 0.5 kcal/mol, barrier 65.5 ± 0.5 kcal/mol
→ C=C.CC(=N)[SiH2]Cl: ΔE 36.1 ± 0.5 kcal/mol, barrier 76.7 ± 0.5 kcal/mol
→ CC[Si@]1(Cl)N[C@H]1C: ΔE 4.6 ± 0.5 kcal/mol, barrier 79.8 ± 2.1 kcal/mol
→ C.CC[SiH](Cl)C#N: ΔE -4.2 ± 0.5 kcal/mol, barrier 97.9 ± 0.5 kcal/mol